Easiest reactions found, calculated (gas phase, no zero-point energy; products apart; closed-shell steps only; machine-learned potential, ±0.03 eV)

Reactions of CC(=O)CCN(C)C(=O)CC(N)=O
  C=CC(C)=O.CNC(=O)CC(N)=O   barrier 3.31 eV; ΔE = 0.79 eV

Reactions of CN(CS(C)=O)C(=O)CS
  CN([CH-][S+](C)O)C(=O)CS   barrier 2.17 eV; ΔE = 1.14 eV  ([1,3] hydrogen shift)
  [CH2-][S+]1CN(C)C(O)(CS)O1   barrier 2.25 eV; ΔE = 1.33 eV
  [CH2-][S+](O)CN(C)C(=O)CS   barrier 2.30 eV; ΔE = 1.24 eV  ([1,3] hydrogen shift)
  CN(CS(C)=O)/C(O)=C\S   barrier 2.38 eV; ΔE = 0.88 eV
  C/N=C(\CS)OCS(C)=O   barrier 3.29 eV; ΔE = 0.88 eV  ([1,3] shift of a group)

Reactions of CC(=O)CN(C)C(C)=O
  C=C1CN(C)C(C)(O)O1   barrier 2.13 eV; ΔE = 0.84 eV
  C=C(O)N(C)CC(C)=O   barrier 2.84 eV; ΔE = 1.07 eV  ([1,3] hydrogen shift)
  C=C(O)CN(C)C(C)=O   barrier 3.05 eV; ΔE = 0.56 eV  ([1,3] hydrogen shift)
  C/N=C(\C)OCC(C)=O   barrier 3.13 eV; ΔE = 0.84 eV  ([1,3] shift of a group)
  CN1CC(C)(O)CC1=O   barrier 3.51 eV; ΔE = -0.32 eV
  C.CC(=O)N(C)C=C=O   barrier 3.71 eV; ΔE = 1.40 eV  (loss of methane)